Calculated barriers for different R in [R]C=CCCl with bromide (substitution at carbon) (electronic energies, gas phase; relative to the pair in contact; products in contact; lowest routes found; from a machine-learned potential)

R = trifluoromethoxy: FC(F)(F)O/C=C/CCl.[Br-] → FC(F)(F)O/C=C/CBr.[Cl-]

barrier, reaction energy (kJ/mol)
formyl: 57 ± 2, 23 ± 2
methoxycarbonyl: 65 ± 3, 31 ± 3
2-furyl: 65 ± 3, 19 ± 3
2-thienyl: 69 ± 3, 22 ± 3
benzyl: 71 ± 4, 38 ± 4
4-pyridyl: 71 ± 3, 27 ± 3
H: 73 ± 2, 24 ± 2
phenyl: 73 ± 3, 23 ± 4
allyl: 74 ± 2, 31 ± 3
4-fluorophenyl: 76 ± 4, 26 ± 4
isopropyl: 80 ± 2, 27 ± 3
aminomethyl: 81 ± 2, 45 ± 3
dimethylamino: 83 ± 2, 38 ± 3
trifluoromethoxy: 87 ± 3, 17 ± 3
dihydroxyboryl: 95 ± 2, 23 ± 3
amino: 104 ± 2, 67 ± 2